Loss of hydrogen, calculated barrier and reaction energy (electronic energies, gas phase; products apart; closed-shell steps only; machine-learned potential, ±1.8 kJ/mol)

(barrier, reaction energy; kJ/mol)
C/C=C(\N)F → C=CC(=N)F.[H][H]: 262, 107
BCNC(C)CC → CCC1CBCN1.[H][H]: 113, 34
CN/C(=C(\O)Cl)C(C)C → C/N=C(\C(=O)Cl)C(C)C.[H][H]: 305, 65
C/C(CCl)=N\P → C=C(CCl)N=P.[H][H]: 241, 168
O=C([SiH3])/C=C\O → O=C1C=CO[SiH2]1.[H][H]: 208, -3
BrC1=CCN1 → BrC1=CC=N1.[H][H]: 357, 262